Calculated reaction path (gas phase, no zero-point energy; ±0.7 kcal/mol)

C#C[C@@H](C=C)C(=O)[C@H](O)N=O → C#CC1CCON=C(O)C1=O

Start (Å)
C 2.55 0.58 0.65
C 1.62 -0.16 0.50
C 0.47 -1.04 0.26
C -0.60 -0.95 1.32
C -0.59 -0.11 2.35
C -0.10 -0.73 -1.13
O 0.05 -1.48 -2.06
C -0.90 0.55 -1.36
O -1.52 0.52 -2.59
N 0.08 1.73 -1.38
O -0.08 2.49 -0.46
H 3.38 1.23 0.79
H 0.83 -2.07 0.19
H -1.42 -1.65 1.19
H 0.23 0.59 2.49
H -1.39 -0.11 3.07
H -1.61 0.74 -0.56
H -1.08 -0.17 -3.10

Saddle point (Å), 39.9 kcal/mol above the start
C 2.87 -0.31 1.11
C 1.78 -0.63 0.71
C 0.47 -0.99 0.21
C -0.71 -0.44 1.00
C -0.56 0.78 1.64
C 0.25 -0.48 -1.24
O 0.87 -0.83 -2.20
C -1.01 0.39 -1.36
O -1.81 0.08 -2.42
N -1.08 1.68 -0.94
O -0.24 1.93 -0.00
H 3.84 -0.03 1.45
H 0.40 -2.08 0.13
H -1.50 -1.12 1.30
H 0.42 1.17 1.88
H -1.40 1.21 2.17
H -1.43 -0.05 -0.17
H -1.25 -0.35 -3.08

Product (Å), -27.8 kcal/mol from the start
C 2.79 -0.23 1.00
C 1.71 -0.56 0.59
C 0.39 -0.97 0.12
C -0.75 -0.55 1.06
C -0.68 0.94 1.38
C 0.14 -0.50 -1.31
O 0.50 -1.16 -2.26
C -0.77 0.68 -1.60
O -1.38 0.61 -2.79
N -1.06 1.65 -0.82
O -0.14 1.64 0.27
H 3.75 0.06 1.35
H 0.39 -2.06 0.03
H -0.68 -1.13 1.99
H 0.02 1.13 2.18
H -1.66 1.34 1.64
H -1.70 -0.81 0.59
H -0.96 -0.13 -3.26

Bond lengths, start to saddle to product (Å; atoms in order): C8-H17 1.09, 1.33, 2.81; C4-H17 2.72, 1.44, 1.09; C5-O11 3.86, 2.03, 1.42


NC(=O)[C@@H]1CC[C@@H](S)CC1 → N=C(O)[C@@H]1CC[C@@H](S)CC1 ([1,3] hydrogen shift)

Start (Å)
C -1.00 -0.88 -0.23
C -0.53 -1.23 1.18
C 0.98 -1.06 1.30
C 1.39 0.35 0.93
C 0.92 0.70 -0.48
C -0.59 0.54 -0.61
S 1.44 -1.50 3.01
C -1.00 0.81 -2.04
N -1.86 1.86 -2.23
O -0.59 0.14 -2.98
H -0.56 -1.57 -0.95
H -2.09 -0.99 -0.30
H -1.02 -0.58 1.91
H -0.82 -2.26 1.43
H 1.46 -1.77 0.63
H 0.95 1.04 1.66
H 2.47 0.46 1.01
H 1.40 0.04 -1.21
H 1.22 1.72 -0.73
H -1.09 1.25 0.06
H 2.75 -1.28 2.87
H -2.19 2.40 -1.46
H -2.15 2.07 -3.16

Saddle point (Å), 45.4 kcal/mol above the start
C -1.04 -0.84 -0.19
C -0.53 -1.24 1.19
C 0.98 -1.08 1.28
C 1.39 0.35 0.95
C 0.89 0.75 -0.43
C -0.63 0.60 -0.52
S 1.49 -1.57 2.95
C -1.10 0.96 -1.89
N -1.91 1.92 -2.28
O -0.73 0.33 -2.95
H -0.63 -1.49 -0.95
H -2.13 -0.93 -0.23
H -1.00 -0.62 1.96
H -0.81 -2.27 1.40
H 1.45 -1.77 0.57
H 0.98 1.01 1.71
H 2.48 0.45 0.99
H 1.34 0.13 -1.20
H 1.18 1.78 -0.65
H -1.10 1.28 0.19
H 2.80 -1.35 2.80
H -2.35 2.58 -1.66
H -1.54 1.28 -3.37

Product (Å), 11.5 kcal/mol from the start
C -1.07 -0.80 -0.20
C -0.55 -1.22 1.17
C 0.96 -1.06 1.25
C 1.37 0.37 0.92
C 0.86 0.79 -0.45
C -0.66 0.64 -0.52
S 1.47 -1.56 2.92
C -1.19 1.08 -1.86
N -1.98 2.03 -2.14
O -0.71 0.31 -2.87
H -0.66 -1.45 -0.97
H -2.16 -0.90 -0.24
H -1.01 -0.60 1.94
H -0.83 -2.25 1.37
H 1.43 -1.74 0.54
H 0.97 1.03 1.70
H 2.46 0.46 0.96
H 1.31 0.16 -1.22
H 1.15 1.82 -0.66
H -1.11 1.31 0.22
H 2.78 -1.34 2.76
H -2.26 2.52 -1.30
H -1.10 0.66 -3.68

Changing bonds at start, saddle and product (Å; atoms numbered as listed): N9-H23 1.00, 1.32, 2.24; O10-H23 2.49, 1.32, 0.96